[1,2] shift of a group: 6 computed examples (gas phase, electronic energies; closed-shell steps only; ±0.6 kcal/mol)

reaction energy in kcal/mol
C=C(C)C12CC=C(C1)O2 | C=C(C)[C@@]12C[C@@H]([C]O1)C2 | -29
C=C(C)CC(=C)N(C)ON | C=C(C)CC(=C)N(C)[NH2+][O-] | 0
CCBC(=S)C/C=C/O | CC[BH-](C#[S+])C/C=C/O | 14
S=C(Cl)C1=C(Cl)CCS1 | ClS[C]C1=C(Cl)CCS1 | 23
C=C(N)N(C)SP | C=C(N)N(C)[PH2]=S | -21
CC=C=C(C)C#N | [C-]#[N+]C(C)=C=CC | 23